Loss of bromide, calculated reaction energy (gas phase, electronic energies; relative to separate molecules; products in contact; closed-shell steps only; from a machine-learned potential)

reaction energy in kJ/mol
C=C1[C]N(Br)O1.CCC(Cl)N=N | C=C1C=NO1.CCC(Cl)[N+]#N.[Br-] | -143 ± 9
CC#CC(=O)Br.NN=C=C=O | C=C=C=C=O.N/N=C/C#[O+].[Br-] | +23 ± 3
OC/N=N/CBr | C=N/[NH+]=C/O.[Br-] | -57 ± 2
C[C@@H]1COC[C@@]1(Br)[C@H](N)O | CC1=C(C(N)O)C[OH+]C1.[Br-] | +190 ± 3
N[C@@]1(Br)CNCC[C@@H]1S | [Br-].[NH3+]C1=CNCCC1S | +33 ± 3
C=C(N)C=O.CN(N)C(=O)Br | CN=C=O.NCC(=[NH2+])C=O.[Br-] | -75 ± 4
CC1=C(Br)CCCN1C | CC1=[N+](C)C[C@@H]2C[C@H]12.[Br-] | +40 ± 3